Calculated relative energies of isomers, kcal/mol (electronic energies, gas phase; best shapes found; machine-learned potential, ±0.7 kcal/mol)

isomer,energy
C/N=C(F)/C=C/C1(F)CS1,0.0
C/N=C(\F)CC1=C(F)CS1,4.5
C/N=C(\F)C=C=C(F)CS,19.4
CNC(F)=C=C=C(F)CS,38.4
CN/C(F)=C\C1=C(F)C1S,42.1

isomer,energy
CC1CP(C)CO1,0.0
C=CCP(C)CO,15.1
C=COP(=C)(C)C,17.5
C=COCP(C)C,18.1